Loss of methanethiol: 12 computed examples (electronic energies, gas phase; products apart; closed-shell steps only; ±0.6 kcal/mol)

reaction energy in kcal/mol
- CC[C@@H](CBr)[C@@](C)(CC)SC → C/C=C(\C)C(CC)CBr.CS: 18.8
- CSC(N)/C=C/S → CS.N/C=C\C=S: 4.9
- CC=C=C(C)SC → C=CC#CC.CS: 24.0
- CSN(O)C1=C(O)N(C)OC1 → CN1OC/C(=N\O)C1=O.CS: -19.7
- CSC(=O)/C=C(\C)CO → C=C(C=C=O)CO.CS: 34.9
- CN[C@@H](N)[C@@H](C)N[C@@H](O)SC → CN[C@@H](N)[C@@H](C)NC=O.CS: 0.0
- CSC1(P)CS1 → CS.P=C1CS1: 26.3
- CC(C)C(=O)CS → CC(C)=C=O.CS: 29.3
- O=C(/C=C(\O)C1CC1)CS → CS.O=C=CC(=O)C1CC1: 23.1
- C=C(SC)C(F)=C(C)C → C=C=C(F)C(=C)C.CS: 38.1
- NC/C(O)=C/C(=O)CS → CS.NCC(=O)C=C=O: 24.4
- CCC(N)(SC)C(C)(O)O → CCC(=N)C(C)(O)O.CS: 18.2